Calculated start, saddle point and product (electronic energies, gas phase; from a machine-learned potential, ±0.6 kcal/mol)

C[C@H](N)[C@@](C)(S)CC=O → C[C@@H]1N[C@H](O)C[C@]1(C)S

22
reactant, positions in Å
C -2.07 0.30 -0.05
C -0.85 -0.58 -0.31
N -0.60 -1.37 0.90
C 0.43 0.21 -0.65
C 1.63 -0.73 -0.73
S 0.23 1.05 -2.27
C 0.68 1.35 0.35
C 0.77 0.93 1.80
O 0.13 1.47 2.67
H -2.21 1.01 -0.87
H -1.95 0.84 0.88
H -2.96 -0.32 0.02
H -1.06 -1.23 -1.17
H -1.46 -1.58 1.38
H -0.15 -2.25 0.69
H 2.51 -0.19 -1.06
H 1.84 -1.18 0.24
H 1.44 -1.53 -1.45
H 0.19 -0.07 -3.00
H -0.08 2.12 0.27
H 1.64 1.80 0.09
H 1.50 0.15 2.04

22
transition state, 32.7 kcal/mol above the reactant
C -2.12 0.09 -0.34
C -0.77 -0.58 -0.26
N -0.42 -0.83 1.17
C 0.44 0.27 -0.73
C 1.63 -0.64 -1.01
S 0.11 1.31 -2.19
C 0.72 1.18 0.47
C 0.51 0.30 1.71
O -0.33 0.75 2.67
H -2.41 0.26 -1.37
H -2.11 1.05 0.19
H -2.87 -0.54 0.14
H -0.79 -1.53 -0.79
H -1.03 -0.28 2.05
H -0.10 -1.77 1.37
H 2.51 -0.05 -1.27
H 1.88 -1.25 -0.13
H 1.42 -1.32 -1.84
H 0.12 0.32 -3.09
H 0.01 2.00 0.52
H 1.73 1.59 0.43
H 1.45 -0.15 2.06

22
product, -6.4 kcal/mol relative to the reactant
C -2.10 0.01 -0.39
C -0.73 -0.65 -0.31
N -0.40 -0.95 1.09
C 0.46 0.23 -0.77
C 1.67 -0.64 -1.07
S 0.13 1.33 -2.18
C 0.70 1.10 0.47
C 0.30 0.20 1.65
O -0.54 0.95 2.50
H -2.39 0.21 -1.42
H -2.10 0.96 0.16
H -2.83 -0.64 0.08
H -0.76 -1.59 -0.87
H -1.02 0.32 3.04
H 0.19 -1.77 1.15
H 2.53 -0.01 -1.31
H 1.93 -1.26 -0.22
H 1.49 -1.29 -1.93
H 0.11 0.38 -3.12
H 0.05 1.97 0.47
H 1.73 1.44 0.53
H 1.17 -0.15 2.21

Bond lengths, start to saddle to product (Å; atoms in order): N3-H14 1.01, 1.20, 2.40; N3-C8 2.82, 1.56, 1.46; O9-H14 3.67, 1.39, 0.96